Computed reactions and their energies (electronic energies, gas phase; reactants and products apart; closed-shell steps only; machine-learned potential, ±0.7 kcal/mol)

reaction, reaction energy (kcal/mol)
C=COC.C[C@H](Br)[C@@H]1CO1 -> CO[C@H](Br)C[C@@H](C)[C@@H]1CO1 | -26
COOC1=CS1.N/C=C/C=C\P -> COO[C@]12S[C@H]1[C@H](P)C=C[C@H]2N | -79
C=C(C)CCBr.C=[N+](C)[O-] -> CN1CCC(C)(CCBr)O1 | -34
C=C(C)CCBr.C=[N+](C)[O-] -> CN1CC(C)(CCBr)CO1 | -27
C=C(C)CCBr.C=[N+](C)[O-] -> C=C(C)CCON(C)CBr | -12
C=C(C)CCBr.C=[N+](C)[O-] -> C=C(C)CC(Br)CN(C)O | -22
[BH3-]OC(/C=C/C(=C)C)=[O+]\C -> BO/C(=C\CC(=C)C)OC | -15
[BH3-]OC(/C=C/C(=C)C)=[O+]\C -> [BH3-]O/C(=[O+]\C)C1C=C(C)C1 | 12
O=C(O)CCCBr.O=[O+][O-] -> O=C(O)CC(CBr)OOO | -45
BrCCc1ccncc1.C=COC -> CO[C@H](C)[C@H]1C=NC=C/C1=C/CBr | 6
BrCCc1ccncc1.C=COC -> COCCC1C=NC=C/C1=C\CBr | 10
BrCCc1ccncc1.C=COC -> COC(Br)CCCc1ccncc1 | -25
CCC(C)(C)/C=C/O -> CCC(C)(C)CC=O | -8
CCC(C)(C)/C=C/O -> C=C.CC(C)=CCO | 29
CCC(C)(C)/C=C/O -> C[C@H]1[C@@H](CO)C1(C)C | 10
CCC(C)(C)/C=C/O -> C#CC(C)(C)CC.O | 26
CCC(C)(C)/C=C/O -> CC[C@]1(C)C[C@H]1CO | 9
CCC(C)(C)/C=C/O -> CC1(C)CCC(O)C1 | -14
CC(Br)B(O)O -> Br.C=CB(O)O | 23
CC(Br)B(O)O -> OB(O)CCBr | 1
CC(Br)B(O)O -> Br.CC1OB1O | 53
CC(Br)B(O)O -> CCBr.O=BO | 27
CC(Br)B(O)O -> C=CBr.OBO | 39